Computed reactions and barriers (gas phase, no zero-point energy; reactants and products apart)

C[C:1](OCBr)([CH3:2])[Cl:3] → C[C:1](OCBr)=[CH2:2].[ClH:3] (loss of hydrogen chloride): broken C1-Cl3, C2-H4; formed Cl3-H4; ΔE 21.9 ± 0.5 kcal/mol, barrier 39.7 ± 0.5 kcal/mol

C[C:1](Cl)([CH3:2])[O:3]CBr → BrC[OH:3].C[C:1](Cl)=[CH2:2] (fragmentation): broken C1-O3, C2-H4; formed O3-H4; ΔE 20.5 ± 0.5 kcal/mol, barrier 70.5 ± 0.5 kcal/mol

C[C:1](C)([Cl:2])[O:3][CH2:4]Br → Br[CH2:4][Cl:2].C[C:1](C)=[O:3] (loss of acetone): broken C1-Cl2, O3-C4; formed Cl2-C4; ΔE 9.5 ± 0.5 kcal/mol, barrier 72.2 ± 0.5 kcal/mol

C[C:1](OCBr)([CH3:2])[Cl:3] → C[CH:1](OCBr)[CH2:2][Cl:3] (rearrangement): broken C1-Cl3, C2-H4; formed C1-H4, C2-Cl3; ΔE 4.2 ± 0.5 kcal/mol, barrier 75.1 ± 0.5 kcal/mol

OC/C(Br)=[C:2](/[NH2:1])[Br:3] → OCC(Br)=[C:2]=[NH:1].[BrH:3] (loss of hydrogen bromide): broken N1-H4, C2-Br3; formed Br3-H4; ΔE 27.9 ± 0.5 kcal/mol, barrier 36.9 ± 0.6 kcal/mol

N/[C:1](Br)=C(\Br)[CH2:2][OH:3] → N[C:1](Br)(C(Br)=[CH2:2])[OH:3] ([1,3] shift of a group): broken C2-O3; formed C1-O3; ΔE -3.2 ± 0.5 kcal/mol, barrier 63.4 ± 0.5 kcal/mol

N/C(Br)=[C:1](\[Br:2])[CH2:3]O → NC(Br)=[C:1]=[CH:3]O.[BrH:2] (loss of hydrogen bromide): broken C1-Br2, C3-H4; formed Br2-H4; ΔE 31.4 ± 0.5 kcal/mol, barrier 67.3 ± 0.5 kcal/mol

N/C(Br)=[C:1](\Br)[CH2:2][OH:3] → N/C(Br)=[CH:1]\Br.[CH2:2]=[O:3] (loss of formaldehyde): broken C1-C2, O3-H4; formed C1-H4; ΔE 20.3 ± 0.5 kcal/mol, barrier 69.9 ± 0.5 kcal/mol

C/[N:4]=C(\O)N=[CH2:3].O=C[C:1]1=[CH:2]CS1 → C[N:4]1C(O)=N[CH2:3][C@@H:2]2CS[C@@:1]21C=O ([4+2] cycloaddition): formed C1-N4, C2-C3; ΔE -46.7 ± 0.8 kcal/mol, barrier 11.2 ± 0.8 kcal/mol

C/[N:4]=C(\O)N=[CH2:3].O=C[C:1]1=[CH:2]CS1 → C[N:4]1C(O)=N[CH2:3][C@:1]2(C=O)SC[C@@H:2]21 ([4+2] cycloaddition): formed C1-C3, C2-N4; ΔE -47.0 ± 0.8 kcal/mol, barrier 17.9 ± 0.8 kcal/mol

C=N/[C:3](O)=N/[CH3:4].O=C[C:1]1=[CH:2]CS1 → C=N[C:3](O)(N=[CH2:4])[C:1]1(C=O)SC[CH2:2]1 (addition): broken C4-H5; formed C1-C3, C2-H5; ΔE -17.5 ± 0.8 kcal/mol, barrier 34.5 ± 0.9 kcal/mol

COC[C:1]#C[O:2][NH:3][CH2:4]N → COC[CH:1]=C=[O:2].N[CH:4]=[NH:3] (fragmentation): broken O2-N3, C4-H5; formed C1-H5; ΔE -64.6 ± 0.6 kcal/mol, barrier 15.6 ± 0.7 kcal/mol

COC[C:1]#C[O:2][NH:3]CN → COC[C:1](=C=[O:2])[NH:3]CN ([1,3] shift of a group): broken O2-N3; formed C1-N3; ΔE -63.1 ± 0.6 kcal/mol, barrier 26.0 ± 2.1 kcal/mol

NCNO[C:4]#C[CH2:3][O:2][CH3:1] → NCNO[CH:4]=C=[CH2:3].[CH2:1]=[O:2] (loss of formaldehyde): broken C1-H5, O2-C3; formed C4-H5; ΔE 1.6 ± 0.7 kcal/mol, barrier 46.3 ± 0.7 kcal/mol

C[CH2:1][CH:2](N)[S:3]C#[N:4] → C(=[S:3])=[NH:4].C/[CH:1]=[CH:2]/N (fragmentation): broken C1-H5, C2-S3; formed N4-H5; ΔE 17.6 ± 0.5 kcal/mol, barrier 29.0 ± 0.5 kcal/mol

CCC(S[C:2]#[N:3])[NH2:1] → CCC1S[C:2](=[NH:3])[NH:1]1 (rearrangement): broken N1-H4; formed N1-C2, N3-H4; ΔE 4.7 ± 0.5 kcal/mol, barrier 81.9 ± 0.5 kcal/mol

Br[CH:1]1C[BH:2]1.CONSC[CH3:3] → CONSC[CH2:3][BH:2]C[CH2:1]Br (two become one): broken C1-B2, C3-H4; formed C1-H4, B2-C3; ΔE -45.4 ± 0.7 kcal/mol, barrier 14.8 ± 0.7 kcal/mol